[1,5] shift of a group, calculated (gas phase, electronic energies; closed-shell steps only; from a machine-learned potential)

(barrier, reaction energy; kcal/mol)
BrC(Br)=NC#CC1CC1 | BrC1(Br)CCC=C=C=N1 | 82.2 ± 0.6 | +6.4 ± 0.6
CP/C(C)=C/C#CCF | C=C=C=CC(C)(F)PC | 74.8 ± 0.7 | +8.6 ± 0.6
C=C1C=CN2CC12CC | CCC12CN=CC=C1C2 | 37.9 ± 0.6 | +17.2 ± 0.6
CCC1CC(C)=NC1=S | C=C(C)/N=C1/SC1CC | 56.8 ± 0.7 | +31.9 ± 0.6
CC1CC=C(C=O)O1 | C=CC1=COC(C)O1 | 68.8 ± 0.4 | +11.9 ± 0.3
CC/C=N/C=C1/SP1C | CCC1N=CC(=S)P1C | 30.0 ± 0.7 | -9.4 ± 0.6
C=C(CC)/C(F)=C/CCl | C=C/C(F)=C(/CC)CCl | 52.5 ± 0.7 | +0.6 ± 0.6
S=C=C(Br)C1=NC(Cl)OCC1 | S=C(Cl)/C(Br)=C1/CCOC=N1 | 34.6 ± 0.8 | -8.1 ± 0.8
C#C/C(O)=N\NC | CC=C=C(O)N=N | 71.7 ± 0.5 | -1.5 ± 0.5
Cn1cnc(C#N)n1 | Cn1ncnc1C#N | 71.4 ± 0.6 | +0.5 ± 0.6